Computed reactant, transition state and product (gas phase, no zero-point energy; machine-learned potential, ±0.4 kcal/mol)

COC#CCCl → C=C=C(Cl)OC ([1,3] shift of a group)

Start (Å)
C 1.426 1.864 -0.541
O 1.615 0.443 -0.656
C 0.570 -0.245 -0.305
C -0.396 -0.894 0.006
C -1.530 -1.704 0.399
Cl -1.802 -1.680 2.179
H 0.578 2.172 -1.149
H 2.340 2.316 -0.907
H 1.257 2.129 0.500
H -2.452 -1.350 -0.050
H -1.378 -2.744 0.131

Saddle point (Å), 46.2 kcal/mol above the start
C 1.187 1.746 -0.036
O 1.424 0.373 -0.454
C 0.396 -0.353 -0.531
C -0.455 -1.175 -0.958
C -1.433 -1.806 -0.264
Cl -0.589 -0.426 1.771
H 0.442 2.192 -0.687
H 2.147 2.239 -0.126
H 0.833 1.707 0.992
H -2.414 -1.362 -0.171
H -1.309 -2.828 0.072

Product (Å), -5.5 kcal/mol from the start
C 1.127 1.725 -0.071
O 1.235 0.301 -0.083
C 0.205 -0.331 0.520
C -0.645 -1.103 -0.103
C -1.474 -1.904 -0.717
Cl 0.103 -0.123 2.251
H 0.238 2.037 -0.620
H 2.019 2.097 -0.563
H 1.083 2.098 0.951
H -2.423 -1.543 -1.090
H -1.236 -2.948 -0.869

Bond lengths, start to saddle to product (Å; atoms in order): C5–Cl6 1.80, 2.60, 3.80; C3–Cl6 3.72, 2.50, 1.75


N#CO[SiH](N)Cl → N[SiH](Cl)N=C=O ([1,3] shift of a group)

Start (Å)
N -2.493 1.838 1.196
C -1.518 1.463 0.692
O -0.428 1.073 0.131
Si 0.091 -0.528 0.152
N 1.579 -0.653 -0.598
Cl -1.288 -1.577 -0.884
H 0.138 -0.927 1.554
H 2.436 -0.413 -0.134
H 1.679 -0.714 -1.596

Saddle point (Å), 37.4 kcal/mol above the start
N -1.958 1.064 0.426
C -0.873 1.329 0.825
O 0.334 1.267 1.141
Si -0.112 -0.534 0.289
N 1.162 -0.317 -0.760
Cl -1.368 -1.746 -0.763
H -0.054 -1.102 1.625
H 1.873 0.379 -0.619
H 1.194 -0.780 -1.650

Product (Å), -21.9 kcal/mol from the start
N 0.148 0.819 0.875
C -0.302 1.846 1.311
O -0.669 2.859 1.750
Si -0.216 -0.658 0.113
N 1.058 -0.987 -0.938
Cl -2.049 -0.438 -0.782
H -0.363 -1.749 1.073
H 1.464 -0.253 -1.495
H 1.128 -1.880 -1.395

Bond lengths, start to saddle to product (Å; atoms in order): O3–Si4 1.68, 2.04, 3.91; N1–Si4 3.66, 2.45, 1.70